Computed reactions and their energies (gas phase, electronic energies; products apart; closed-shell steps only; from a machine-learned potential)

reaction, reaction energy (kcal/mol)
CC(=[NH2+])[C@]1(SN)[BH2-][C@H]1N >> CC(=N)C1(C=[NH2+])[BH2-]S1.N  -19.4 ± 0.6
COC/C=[O+]\[O-] >> CO/C=C/OO  -21.8 ± 0.2
COC/C=[O+]\[O-] >> CO/C=C\OO  -20.1 ± 0.2
COC/C=[O+]\[O-] >> O=CCOCO  -95.2 ± 0.2
COC/C=[O+]\[O-] >> OOC1COC1  -20.6 ± 0.2
COC/C=[O+]\[O-] >> COC[C][OH+][O-]  77.2 ± 0.2
C=C(C(S)=C=N)C(C)C >> C/C(=C1\SC1=N)C(C)C  -1.1 ± 0.7
C=C(C(S)=C=N)C(C)C >> C=C(C([S-])=C=[NH2+])C(C)C  17.7 ± 0.6
C=C(C(S)=C=N)C(C)C >> C=C(C(=S)C=N)C(C)C  -7.5 ± 0.6
C1=C(c2ccccc2)C(C2CC2)CC1 >> C1=C(c2ccccc2)CCC1.C1=CC1  51.5 ± 0.6
CS(=O)(=O)C1C=CCC1 >> C1=CCC=C1.C[SH](=O)=O  30.6 ± 0.6
CS(=O)(=O)C1C=CCC1 >> C=S(=O)(O)C1C=CCC1  45.8 ± 0.6
CS(=O)(=O)C1C=CCC1 >> CS(=O)(O)=C1C=CCC1  48.0 ± 0.6
C=C(Br)OCC(C)(C)O >> CC1(C)COC(C)(Br)O1  -23.9 ± 0.6
C=C(Br)OCC(C)(C)O >> Br.C=C=O.CC1(C)CO1  36.3 ± 0.7
C=C(Br)OCC(C)(C)O >> C=C(Br)OC=C(C)C.O  15.4 ± 0.6
C=C(Br)OCC(C)(C)O >> C=C(C)COC(=C)Br.O  18.5 ± 0.6
C=C(Br)OCC(C)(C)O >> CC1(C)COC(Br)CO1  -9.2 ± 0.6
C=C(Br)OCC(C)(C)O >> C.C=C(Br)OCC(C)=O  12.3 ± 0.6
C=C(Br)OCC(C)(C)O >> C=C(Br)OC.CC(C)=O  13.9 ± 0.6